Loss of ethane, calculated (gas phase, no zero-point energy; products apart; closed-shell steps only; from a machine-learned potential, ±0.6 kcal/mol)

(reaction energy, barrier; kcal/mol)
- CCC(=N)N1CCC1 → CC.N#CN1CCC1: 18, 106
- CCC(S)(C=O)ON → CC.NOC(=S)C=O: 15, 78
- CC[Si](C)(C)OC → C=[Si](C)OC.CC: 52, 88
- CCP(=O)(O)O → CC.O=P(=O)O: 42, 67
- CCC1(CC)NO[SiH2]C1C → CC.CCC1=NO[SiH2]C1C: 6, 95
- CC[Si](C)(C)OC → CC.C[Si]1(C)CO1: 41, 94